Computed activation energies (gas phase, electronic energies; machine-learned potential)

**S[C@]12C=C[C@H](C1)S2**

| product | barrier (kcal/mol) |
|---|---|
| SC1=C[C@H]2S[C@H]2C1 | 14 ± 2 |
| C=C/C=C\C(=S)S | 40 ± 2 |


**CC/C(C)=C1\CCC1=O**

| product | barrier (kcal/mol) |
|---|---|
| C=C(CC)C1=C(O)CC1 | 38 ± 1 |
| CC/C(C)=C1\CC=C1O | 83 ± 1 |


**CC(=O)NC1=C[C@H]2CC[C@@H]1C2**

| product | barrier (kcal/mol) |
|---|---|
| C/C(O)=N\C1=C[C@H]2CC[C@@H]1C2 | 44 ± 1 |
| CC(=O)N[C@@]12C=CCC[C@@H]1C2 | 62 ± 2 |
| C[C@@H]1N=C2[C@@H]3CC[C@@H](C3)[C@H]2O1 | 83 ± 1 |
| C.O=C=NC1=C[C@H]2CC[C@@H]1C2 | 85 ± 1 |


**O=C(O)CC1=C[C@H]2CC[C@@H]1C2**

| product | barrier (kcal/mol) |
|---|---|
| C=C1C[C@H]2CC[C@@H]1C2.O=C=O | 39 ± 1 |
| CC1=C[C@H]2CC[C@@H]1C2.O=C=O | 75 ± 1 |
| C=C[C@@H]1CC=C[C@H]1CC(=O)O | 76 ± 1 |


**NC1=C[C@H]2CC[C@@H]1C2**

| product | barrier (kcal/mol) |
|---|---|
| C=C.NC1=CCC=C1 | 48 ± 1 |
| NC1=CCC[C@H]2C[C@@H]12 | 63 ± 2 |
| N=C1C[C@H]2CC[C@@H]1C2 | 70 ± 1 |
| N=C=CC1CCCC1 | 100 ± 1 |


**CC1=C[C@H]2CC[C@@H]1C2**

| product | barrier (kcal/mol) |
|---|---|
| C=C.CC1=CCC=C1 | 48 ± 1 |
| C=C1C=CCC1CC | 69 ± 2 |
| C=CC1CC=C(C)C1 | 76 ± 1 |